Easiest calculated reactions found for CCC=N, by partner (gas phase, electronic energies; relative to separate molecules; closed-shell steps only; machine-learned potential)

barrier and reaction energy in kcal/mol
phosphaethene → C/C=C\NPC   16.1 ± 0.4   -31.6 ± 0.4
1-methoxybutadiene → CC[C@H]1CC=C[C@@H](OC)N1   22.4 ± 0.7   -33.0 ± 0.7
1,3-butadiene → CCC1CC=CCN1   26.2 ± 0.6   -31.1 ± 0.6
2-methoxybutadiene → CCC1CC=C(OC)CN1   32.9 ± 0.8   -30.9 ± 0.7
hydroxylamine → CCC(N)NO   40.2 ± 0.4   -17.9 ± 0.4
water → CCC(N)O   41.6 ± 0.3   -12.6 ± 0.3